Isomers, calculated energies in kcal/mol (electronic energies, gas phase; best shapes found; from a machine-learned potential, ±0.6 kcal/mol)

| isomer | energy |
|---|---|
| ON1CCC(C=S)=N1 | 0.0 |
| O=NCCC1=CSN1 | 27.5 |
| ON1CCC2=CSN21 | 35.1 |

| isomer | energy |
|---|---|
| CC#CCC[SiH2]C=N | 0.0 |
| CC1=C=CC[SiH2]C1N | 1.7 |
| CC1=[C-][C@@H]2C[SiH2][C@H]1[NH2+]2 | 29.6 |

| isomer | energy |
|---|---|
| C[C@@H]1CC[C@](O)(CS)N1 | 0.0 |
| C[C@@H]1CCN[C@@]1(O)CS | 1.0 |
| CCN[C@@]1(O)CS[C@@H]1C | 15.2 |
| C=CC(O)(CS)NCC | 22.2 |
| C=[C-]C(O)(CS)[NH2+]CC | 80.0 |

| isomer | energy |
|---|---|
| CC(=O)SNC(C)N=N | 0.0 |
| C[C@@H]1N=N[C@](C)(O)SN1 | 6.7 |
| CC(=O)/N=N\C(C)NS | 13.1 |
| C=CNSC(C)(O)N=N | 15.2 |
| C[C@H]1N=[S+][C@@](C)(O)[N-]N1 | 29.7 |

| isomer | energy |
|---|---|
| C#C[C@@]1(C)S[C@@H]1NC | 0.0 |
| C#CC(C)(S)/C=N/C | 0.5 |
| C=N[C@@H]1C(=C)[C@@]1(C)S | 5.2 |

| isomer | energy |
|---|---|
| C=CC(O)[N+]1=C(C)S[BH-]1O | 0.0 |
| CC(=S)NBC(C=O)CO | 19.3 |
| CC(=S)/N=C/C(BO)CO | 22.9 |
| CC(=S)N1B[C@@H](CO)[C@H]1O | 33.0 |
| CC(=S)[N+]1=C(O)C(CO)[BH2-]1 | 40.9 |
| CC(=S)/N=[BH-]\C(C=[OH+])CO | 48.6 |